Computed reactant, transition state and product (electronic energies, gas phase; ±0.3 kcal/mol)

ClCOBr → Br.O=CCl (loss of hydrogen bromide)

Reactant (Å):
Cl -0.318 -1.137 1.308
C -0.278 0.296 0.245
O 0.969 0.510 -0.331
Br 1.356 -0.730 -1.625
H -1.062 0.162 -0.496
H -0.452 1.165 0.872

Transition state (Å), 60.0 kcal/mol above it:
Cl -0.484 -1.227 1.364
C -0.491 0.115 0.313
O 0.690 0.568 -0.160
Br 1.747 -0.669 -1.758
H -1.370 0.181 -0.319
H 0.123 1.298 0.534

Product (Å), at -33.1 kcal/mol:
Cl -1.282 -1.239 1.960
C -0.448 -0.361 0.701
O 0.406 0.434 0.923
Br 1.200 1.004 -2.371
H -0.814 -0.642 -0.289
H 1.152 1.070 -0.951

Changing bonds at start, saddle and product (Å; atoms numbered as listed): C2–H6 1.09, 1.35, 2.71; O3–Br4 1.83, 2.28, 3.44; Br4–H6 3.62, 3.43, 1.42